Loss of formaldehyde, calculated barrier (gas phase, electronic energies; closed-shell steps only; machine-learned potential)

(barrier; kcal/mol)
COP(=O)(/C=C/Cl)OC | C=O.CO/[P+]([O-])=C/CCl | 66.9 ± 0.6
NCC(Br)CCCO | C=O.CCC(Br)CN | 91.5 ± 0.6
C[Si](C)(C)/C=C/CCO | C=CC[Si](C)(C)C.C=O | 46.0 ± 0.6
COO/C=C\C(N)=O | C=O.NC(=O)CC=O | 14.1 ± 0.6
NCC(CCCO)C(N)=O | C=O.CCC(CN)C(N)=O | 96.1 ± 0.7
OCCC1=NCCC1 | C=C1CCCN1.C=O | 36.6 ± 0.6
OCCC1=NCCC1 | C=C=NCCC.C=O | 91.7 ± 0.6
OCOC#CC=C=S | C=O.OC#CC=C=S | 47.8 ± 0.6
CO/C=C/c1ccc(C#N)cc1 | C=Cc1ccc(C#N)cc1.C=O | 101.9 ± 0.9
C=CC(CN)COC | C=CC(C)CN.C=O | 89.9 ± 2.1
CSCC(C=O)CN | C=O.CS/C=C/CN | 72.1 ± 0.6
C=CC/C(=C/CCO)CC | C=CC/C(=C/C)CC.C=O | 92.3 ± 0.4
CC[C@@H]1CC[C@@]1(C)CCO | C=O.CCC1CCC1(C)C | 95.2 ± 0.4
COO/C=C/SC | C=O.CSCC=O | 9.6 ± 0.5
COC/C=C/[Si](C)(C)C | C=CC[Si](C)(C)C.C=O | 48.4 ± 0.6